Computed reactions and barriers (electronic energies, gas phase; reactants and products apart; closed-shell steps only; from a machine-learned potential)

C1CC(=[O:3])[NH:4]C1.C=CC(=C)[CH:1]=[NH:2]>>C=CC(=C)[CH:1]([NH2:2])[O:3]C1=[N:4]CCC1
broken N4-H5; formed C1-O3, N2-H5
barrier 92 ± 4 kJ/mol, ΔE = -5 ± 4 kJ/mol

O=N[CH:3](C=[CH2:4])[CH:2]=C=[CH2:1]>>O=N/[CH:3]=C/[CH2:4][CH2:1]C#[CH:2]
broken C2-C3; formed C1-C4
barrier 139 ± 2 kJ/mol, ΔE = -18 ± 2 kJ/mol

C=C[CH:3](N=[O:4])[CH:2]=C=[CH2:1]>>C=C/[CH:3]=N/[O:4][CH2:1]C#[CH:2]
broken C2-C3; formed C1-O4
barrier 152 ± 2 kJ/mol, ΔE = -31 ± 2 kJ/mol

C=C=C[CH:1](N=[O:4])[CH:2]=[CH2:3]>>C=C=C[C:1]1=N[O:4][CH2:3][CH2:2]1
broken C1-H5; formed C2-H5, C3-O4
barrier 216 ± 2 kJ/mol, ΔE = -141 ± 2 kJ/mol

C=C=C[CH:1](C=C)N=[O:2]>>C=C=C/[C:1](C=C)=N/[OH:2]
broken C1-H3; formed O2-H3
barrier 253 ± 2 kJ/mol, ΔE = -85 ± 2 kJ/mol

C=C[CH:3](C=[C:2]=[CH2:1])N=[O:4]>>C=C[c:3]1c[c:2]([CH3:1])[o:4]n1
broken C3-H5; formed C1-H5, C2-O4
barrier 285 ± 9 kJ/mol, ΔE = -290 ± 2 kJ/mol

C[C:1]1(O[SiH3])[O:2][C:3]1=O>>C[C:1](O[SiH3])=[O:2].[O+]#[C-:3]
broken C1-C3, O2-C3
barrier 84 ± 2 kJ/mol, ΔE = -125 ± 2 kJ/mol

C/[CH:1]=[C:2](\O)C(S)(SN)[SH:3]>>C[CH2:1][C@@:2]1(O)[C@](S)(SN)[S:3]1
broken S3-H4; formed C1-H4, C2-S3
barrier 154 ± 3 kJ/mol, ΔE = -17 ± 3 kJ/mol

C/C=C(\O)C(S)([SH:1])[S:2]N>>C/C=C(\O)C(S)([S-:1])[SH+:2]N
broken S1-H3; formed S2-H3
barrier 160 ± 3 kJ/mol, ΔE = 108 ± 3 kJ/mol

C/C=C(\O)[C:1](SN)([SH:2])[SH:3]>>C/C=C(\O)[C:1](SN)=[S:3].[SH2:2]
broken C1-S2, S3-H4; formed S2-H4
barrier 162 ± 3 kJ/mol, ΔE = 24 ± 3 kJ/mol

C/[CH:1]=[C:2](\O)[C:3](S)([SH:4])[S:5][NH2:6]>>C[CH2:1][C:2](O)([C:3](S)=[S:4])[S:5][NH2:6]
broken C3-S5, S4-H7, N6-H8; formed C1-H8, C2-S5, N6-H7
barrier 183 ± 3 kJ/mol, ΔE = -36 ± 3 kJ/mol

C/[CH:1]=C(/C(S)(S[NH2:4])[SH:3])[OH:2]>>C[CH2:1]C(C(S)(S[NH2:4])[SH:3])=[O:2]
broken O2-H5, S3-H6, N4-H7; formed C1-H7, S3-H5, N4-H6
barrier 221 ± 3 kJ/mol, ΔE = -36 ± 3 kJ/mol

C/C=C(\O)[C:1](S)([SH:2])[S:3][NH2:4]>>C/C=C(\O)[C:1](S)([S:3][SH:2])[NH2:4]
broken C1-S2, S3-N4; formed C1-N4, S2-S3
barrier 239 ± 3 kJ/mol, ΔE = -52 ± 3 kJ/mol

C=NN(C)/[C:3](C)=[CH:2]/CC=[CH2:1]>>C=NN(C)[C:3]1(C)[CH:1]=CC[CH2:2]1
broken C1-H4; formed C1-C3, C2-H4
barrier 343 ± 3 kJ/mol, ΔE = -65 ± 3 kJ/mol

CC(/C=[C:3](/Cl)[Br:4])[BH:2][O:1]C>>CC1C=[C:3](Cl)[O+:1](C)[BH-:2]1[Br:4]
broken C3-Br4; formed O1-C3, B2-Br4
barrier 237 ± 3 kJ/mol, ΔE = 22 ± 3 kJ/mol

CO[BH:1][CH:2](C)/[CH:3]=C(/Cl)Br>>CO[BH2:1].C[CH:2]=[C:3]=C(Cl)Br
broken B1-C2, C3-H4; formed B1-H4
barrier 259 ± 3 kJ/mol, ΔE = 193 ± 3 kJ/mol

CO[BH:1]C(C)/C=[C:2](/Cl)[Br:3]>>CO[B:1](C(C)/C=[CH:2]/Cl)[Br:3]
broken B1-H4, C2-Br3; formed B1-Br3, C2-H4
barrier 261 ± 3 kJ/mol, ΔE = -149 ± 3 kJ/mol

COBC(C)/[CH:1]=[C:2](/Cl)[Br:3]>>COBC(C)[C:1]#[C:2]Cl.[BrH:3]
broken C1-H4, C2-Br3; formed Br3-H4
barrier 318 ± 9 kJ/mol, ΔE = 145 ± 3 kJ/mol

COBC(C)/[CH:1]=[C:2](\Br)[Cl:3]>>COBC(C)[C:1]#[C:2]Br.[ClH:3]
broken C1-H4, C2-Cl3; formed Cl3-H4
barrier 326 ± 3 kJ/mol, ΔE = 136 ± 3 kJ/mol

C[C@]12NS[C@H:5]1[CH2:4]2.C[CH:1]1[CH2:2][B:3]1O>>C[C@]12NS[C@H:5]1[B:3](O)[CH2:4]2.C[CH:1]=[CH2:2]
broken C1-B3, C2-B3, C4-C5; formed B3-C4, B3-C5
barrier 83 ± 3 kJ/mol, ΔE = -143 ± 3 kJ/mol

CC1C[BH:1]N1.C[BH-](Cl)/[CH:2]=[NH+:3]\C>>C[BH-](Cl)[CH2:2][NH+:3](C)[B:1]1CC(C)N1
broken B1-H4; formed B1-N3, H4-C2
barrier 77 ± 3 kJ/mol, ΔE = -154 ± 3 kJ/mol